[1,2] hydrogen shift: 15 computed examples (electronic energies, gas phase; closed-shell steps only; from a machine-learned potential)

(barrier, reaction energy; eV)
CC(=O)C([O-])C(F)F → C/C([O-])=C(\O)C(F)F: 1.86 ± 0.03, -0.10 ± 0.02
CB1C=NNC=C1F → C[B-]1=C=[NH+]NC=C1F: 4.09 ± 0.02, 2.52 ± 0.02
CC(=O)OCC(=O)C[O-] → CC(=O)OC/C([O-])=C\O: 1.83 ± 0.02, 0.02 ± 0.02
O=C(C[C@@H]1CO1)[C@H]([O-])c1ccccc1 → [O-]/C(CC1CO1)=C(/O)c1ccccc1: 1.84 ± 0.03, -0.23 ± 0.02
C=CCC([O-])C(=O)CCC#N → C=CC/C(O)=C(\[O-])CCC#N: 2.02 ± 0.04, 0.08 ± 0.03
C=CCC(=O)C[O-] → C=CC/C([O-])=C\O: 1.86 ± 0.01, 0.05 ± 0.01
COCC(=O)C([O-])CC(=O)O → COC/C([O-])=C(\O)CC(=O)O: 1.89 ± 0.02, 0.07 ± 0.02
CSCC(=O)C[O-] → CSC/C([O-])=C\O: 1.97 ± 0.02, 0.05 ± 0.02
CC(=O)CCC(=O)C([O-])S(C)(=O)=O → CC(=O)CCC(=O)C(O)=S(C)(=O)[O-]: 2.18 ± 0.04, -0.08 ± 0.04
NCCC(=O)C([O-])c1ccc(N)cc1 → NCC/C([O-])=C(\O)c1ccc(N)cc1: 1.95 ± 0.04, -0.17 ± 0.04
O=C(C[O-])CCl → [O-]/C(=C/O)CCl: 1.87 ± 0.02, 0.01 ± 0.02
CC(=O)C([O-])c1ccc(C)cc1 → C/C([O-])=C(\O)c1ccc(C)cc1: 1.75 ± 0.02, -0.20 ± 0.02
O=C(C[O-])CC1CC1 → [O-]/C(=C/O)CC1CC1: 1.90 ± 0.02, 0.09 ± 0.01
O=C(C[O-])CS → [O-]/C(=C/O)CS: 1.96 ± 0.02, 0.25 ± 0.02
CC(=O)C([O-])N(C)C → C/C([O-])=C(\O)N(C)C: 2.27 ± 0.03, 0.45 ± 0.02